Isomers, calculated energies in kJ/mol (gas phase, no zero-point energy; best shapes found; from a machine-learned potential, ±2 kJ/mol)

isomer,energy
NCPC(=O)C(O)F,0
NC/P=C(\O)C(O)F,9
NCP1O[C@@H]1[C@H](O)F,25
NC/P=C(/O)C(O)F,29
NCP[C@@]1(O)O[C@@H]1F,105

isomer,energy
CCC(=O)C(C=O)CC,0
CC/C(O)=C/CCC=O,25
CCC(=O)[C@@H]1CC[C@@H]1O,43
CC/C(O)=C/C/C=C/O,74
CC[C@]1(O)O[C@H]2CC[C@H]21,112

isomer,energy
CCOC=S,0
OCCC=S,26
SC1CCO1,71

isomer,energy
CCNC(=S)C(C)O,0
C[C@H](N)C(=S)[C@@H](C)O,60
C[C@@H]1N[C@]1(S)[C@@H](C)O,108

isomer,energy
CN(C)/C=C/CO,0
CN(C)C1CCO1,33
[CH2-]/[N+](C)=C/OCC,171

isomer,energy
CC1CC(=O)/C1=C/[SiH3],0
C[C@@H]1CC(=O)[C@]12C[SiH2]2,24
CC(=C=C[SiH3])CC=O,49
C=CCC(O)=C=C[SiH3],102
CC1CC(O)=C1C=[SiH2],110

isomer,energy
OCC1CCOSS1,0
OSSC1CCOC1,2
C=CC(CO)SSO,29
OC/C=C\CSSO,33
C[C@@H]1OC[C@H]1SSO,60

isomer,energy
CC1(Cl)CCOC1=N,0
C[C@@H]1C(=N)OC[C@@H]1Cl,5
CC(Cl)(C#N)CCO,38
C=CC(C)(Cl)C(=N)O,44
C=C1CCOC1(N)Cl,51
CC(Cl)(C=N)CC=O,58
CC(Cl)CCOC#N,85

isomer,energy
NNC1=NC=CCO1,0
N/N=C1\N=CCCO1,13
N=NC1=NCCCO1,37
[NH-]/[NH+]=C1\N=CCCO1,107
NN=C=N/C=C\CO,119

isomer,energy
CCCC(O)(OC)C(N)=O,0
CO[C@@]1(O)CCC[C@]1(N)O,27
CCCC(O)(OC)C(=N)O,57